Isomers by computed energy, kJ/mol (gas phase, no zero-point energy; best shapes found; from a machine-learned potential, ±2 kJ/mol)

O=C1CC(=S)OCO1  0
O=C1C=C(S)OCO1  11
O=COC(=O)CC=S  23
OC1=CC(=S)OCO1  40
O=CCC(=S)OC=O  56

---

N#CC1NOC1=O  0
N#C/C(=C\[O-])[NH+]=O  36
N#CC(=C=O)NO  61
N#CC1=C(O)ON1  101
N#C[C@H]1N2O[C@@]12O  172

---

N#CCCC(=S)OCC(F)(F)F  0
N#CCCC(=S)OC(F)(F)CF  43
N#CC/C=C(\S)OCC(F)(F)F  71
C=C=NSC(=C)OCC(F)(F)F  215

---

BC1=CC(=N)SCC1=O  0
NC1=C=C2BOC2CS1  65
BC1=C=C(N)SCC1=O  149
BC1=C2C(=N)SCC12O  218

---

O=C(CBr)SCCO  0
SC1(CBr)OCCO1  45
OCCOC(=S)CBr  53
BrCC1OCCOS1  106
OCCO/C(S)=C\Br  115

---

N=C(N)C/C=N\N=C=S  0
N=C(N)C12CC=NN1S2  41
[NH2+]=C1NCC=NN=C1[S-]  53
C=C/N=N\C(=S)C(=N)N  106
NC1=C2N=NC(CN1)S2  145